Lowest calculated barriers found (electronic energies, gas phase; closed-shell steps only; ±0.03 eV)

**OOCBCCC1CC1**
* OOCB1CCCCC1, ΔE -1.55 eV, Ea = 1.90 eV